Lowest calculated barriers found (gas phase, no zero-point energy; relative to separate molecules; ±3 kJ/mol)

reaction, barrier, reaction energy (kJ/mol)
C#COC(=C)F.OCC(O)Br -> C=C(F)O/C=C/OCC(O)Br | 197 | -144
C#COC(=C)F.OCC(O)Br -> C=C(F)OC(=C)OCC(O)Br | 199 | -180
C#COC(=C)F.OCC(O)Br -> C=C(F)OC(=C)OC(Br)CO | 204 | -177
C#COC(=C)F.OCC(O)Br -> C#CO[C@@](C)(F)OC[C@H](O)Br | 219 | -128